Isomers, calculated energies in kJ/mol (electronic energies, gas phase; best shapes found)

CC(=O)C(Cl)C(=O)C=O < C=CC(=O)C(O)(Cl)C=O < O=C[C@@](O)(Cl)[C@H]1CC1=O < C#C[C@@H](O)[C@](O)(Cl)C=O < C=C1O[C@H]1[C@](O)(Cl)C=O
0, 23 ± 3, 114 ± 3, 135 ± 3, 149 ± 3

---

C=C/C=N\C(=O)C#N < N#CC1C=CC=NO1 < N#CC12CC=CN1O2 < N#CC1(O)CC=C=N1
0, 119 ± 2, 169 ± 2, 246 ± 9

---

N=NC[SiH]1C=C(Cl)S1 < ClC1=C[SiH]2NN2CS1 < ClC1=C[SiH]2CN2NS1 < N#[N+]C[SiH-]CC(=S)Cl < ClC1=[S+]NNC[Si-]=C1
0, 19 ± 2, 132 ± 2, 165 ± 2, 222 ± 2

---

CCC1(C)CC(Br)=N[SiH2]S1 < CCC(C)C/C(Br)=N\[SiH]=S < CC/C(C)=C/C(Br)=N\[SiH2]S < C/C=C(\C)C/C(Br)=N\[SiH2]S < C=C(CC)C/C(Br)=N\[SiH2]S < C=C(Br)N[SiH2]SC(=C)CC
0, 33 ± 3, 67 ± 3, 71 ± 3, 74 ± 3, 99 ± 3

---

NCCC1(F)CCN(O)C1 < CC(F)(CCN)CCN=O < CCC(F)(CCN)CN=O
0, 58 ± 3, 68 ± 3

---

CC(C)N1C=CC=CC1 < C=C/C=C\C=N\C(C)C < CC(C)N1[C@H]2C=CC[C@H]21 < CC(C)[N+]1=CCC=C[CH-]1
0, 35 ± 3, 55 ± 3, 81 ± 3

---

C=C=C(C#N)N=C < [C-]#[N+]CN=C=C=C < C=C=C1C#[N+]C[N-]1
0, 119 ± 9, 263 ± 9

---

CN1CC(=O)[C@H](Cl)[C@](C)(O)C1 < CN1C=C(O)[C@H](Cl)[C@](C)(O)C1 < CC(=O)C(Cl)/C(O)=C\N(C)C
0, 18 ± 3, 76 ± 3

---

C=C1P=CC1C < C1[C@@H]2[C@H]1P1C[C@@H]21 < C=C1P[C@H]2C[C@@H]12 < CC1=P[C@H]2C[C@@H]12 < C=C=CCC=P
0, 8 ± 2, 41 ± 2, 44 ± 2, 81 ± 2

---

C[Si](C=O)(CF)C1=CC=CC1 < C=C1C=C([Si](C)(C=O)CF)C1 < C=C=CC(=C)[Si](C)(C=O)CF < C#C/C=C(\C)[Si](C)(C=O)CF < C#CC(=C)[Si](C=O)(CC)CF < C=C1C#CCOC[Si]1(C)CF
0, 123 ± 3, 136 ± 3, 138 ± 3, 158 ± 3, 185 ± 3